Computed reactions and their energies (electronic energies, gas phase; products apart; machine-learned potential, ±0.6 kcal/mol)

# COC1=NC1C(=O)Cl

| product | reaction energy (kcal/mol) |
|---|---|
| COC1=NC(=O)C1Cl | -17.5 |
| COC1=NC1=C=O.Cl | 47.8 |
| CN1C(=O)C1C(=O)Cl | -11.7 |